Lowest calculated barriers found (gas phase, no zero-point energy; reactants and products apart; closed-shell steps only)

**CC#C/C(=N\N)C(C)(C)N**
1. CC=C=C(N=N)C(C)(C)N; barrier 42.1 ± 0.7 kcal/mol; ΔE 12.9 ± 0.7 kcal/mol
2. C=C(C)N.CC=C=C=NN; barrier 70.3 ± 0.8 kcal/mol; ΔE 39.1 ± 0.7 kcal/mol

---

**CC(=C=C=N)ONC(C)C**
1. CC(=O)C=C=N.CC(C)=N; barrier 32.1 ± 0.7 kcal/mol; ΔE -47.4 ± 0.7 kcal/mol
2. CC#CC=N.CC(C)N=O; barrier 47.2 ± 0.7 kcal/mol; ΔE 19.2 ± 0.7 kcal/mol
3. CC(=C=C=N)OC(C)(C)N; barrier 60.1 ± 0.7 kcal/mol; ΔE -40.0 ± 0.7 kcal/mol
4. C=C=C=C=N.CC(C)NO; barrier 84.3 ± 0.7 kcal/mol; ΔE 31.2 ± 0.7 kcal/mol

---

**C=NNCN.NSC1(O)CC1**
1. NCNNCOC1(SN)CC1; barrier 42.5 ± 0.8 kcal/mol; ΔE -9.6 ± 0.8 kcal/mol

---

**C=C(CO)NC(=O)O**
1. C=C(N)CO.O=C=O; barrier 47.1 ± 0.6 kcal/mol; ΔE 2.0 ± 0.6 kcal/mol
2. C=C(CO)N=C=O.O; barrier 58.5 ± 0.6 kcal/mol; ΔE 23.4 ± 0.6 kcal/mol
3. C/C(CO)=N/C(=O)O; barrier 72.5 ± 0.6 kcal/mol; ΔE 4.0 ± 0.6 kcal/mol
4. C=C=CO.N=C(O)O; barrier 81.5 ± 0.6 kcal/mol; ΔE 53.5 ± 0.6 kcal/mol
5. C=CNC(=O)O.C=O; barrier 95.3 ± 0.6 kcal/mol; ΔE 21.2 ± 0.6 kcal/mol
6. C=C=NC(=O)O.CO; barrier 128.5 ± 0.6 kcal/mol; ΔE 44.0 ± 0.6 kcal/mol

---

**CC(CCl)N1CS1**
1. C=[N+]([S-])C(C)CCl; barrier 28.9 ± 0.5 kcal/mol; ΔE -1.9 ± 0.5 kcal/mol
2. CC(CCl)/N=C\S; barrier 44.0 ± 2.1 kcal/mol; ΔE -18.3 ± 0.5 kcal/mol
3. C=NC(CC)SCl; barrier 77.1 ± 0.5 kcal/mol; ΔE -8.8 ± 0.5 kcal/mol

---

**CC/C(S)=C(\C)CF**
1. C=C(C)C(=S)CC.F; barrier 32.5 ± 0.6 kcal/mol; ΔE 5.3 ± 0.6 kcal/mol
2. CCC(=S)C(C)CF; barrier 55.1 ± 0.6 kcal/mol; ΔE -3.3 ± 0.6 kcal/mol